Calculated relative energies of isomers, kJ/mol (gas phase, electronic energies; best shapes found; from a machine-learned potential, ±2 kJ/mol)

C=C[C@]1(C=O)CCC(=O)[C@@H]1F  0
C=CC1(C=O)CCC(O)=C1F  32
C=CC(C=O)(CC)C(F)=C=O  135
CC/C(C=O)=C\COC#CF  310

FC(F)(Cl)CC=C=S  0
FC(F)(Cl)C=C=CS  65
C#CSCC(F)(F)Cl  78
FC(F)(Cl)CC1=CS1  121

C=C1OC=NO1  0
C=NOC=C=O  113
O=C=CN1CO1  141
C#CO/C=N/O  198
C#COCN=O  265

C=CS/C(=C/C)C(=O)ON=C  0
C=CSC(=C=O)C(C)/C=N/O  28
C=CSC(=C=O)C(C)CN=O  92

CC1=C(C(F)=S)C(=O)CS1  0
CC(=S)C1=C(F)SCC1=O  36
C=C1OSC(C)=C1C(F)=S  124
C=C1OS[C@H]2C[C@@]12C(F)=S  202
C=C1OSC(=C)/C1=C(/F)S  206

C=N[C@@H](CC)[C@@H](C)N/C=N/C  0
CC[C@H]1[C@@H](C)N=CN(C)N1C  39
C=CC(CC)N(C)N(C)C=N  114
C=N[C@H](C)[C@H](CC)N(C)N=C  121

C=C(S)C(=O)NC=O  0
C=C([S-])/C(O)=[NH+]/C=O  73
C=C1SC1(O)NC=O  82
O=CNC1(O)CC1=S  142
O/C=N/C1(O)CC1=S  186
N=COSC1=C(O)C1  300

N#CC(CO)C(N)=S  0
N=C1OCC1C(N)=S  34
N=C(S)C1COC1=N  97

C=[N+]([BH2-]O)CC  0
BN(C)CCO  34
[BH3-][N+](=C)CCO  145

C[C@@H]1CN[SiH2][C@@](O)(Br)C1  0
C[C@H](C=N)C[C@@](O)([SiH3])Br  131
C/C(=C\N)CC(O)([SiH3])Br  137